Calculated reaction path (electronic energies, gas phase; from a machine-learned potential, ±0.03 eV)

C=CNC(C#CC)C=C → C=CC=C=C(C)CC=N ([3,3] sigmatropic shift)

Start (Å)
C 0.6 3.0 1.2
C -0.4 2.2 0.7
N -0.3 1.6 -0.5
C -0.9 0.2 -0.5
C -1.1 -0.2 -2.0
C -0.5 -1.3 -2.5
C -0.2 -0.8 0.3
C 0.5 -1.5 0.9
C 1.2 -2.4 1.8
H 0.4 3.6 2.1
H 1.5 3.2 0.7
H -1.3 2.0 1.3
H 0.6 1.6 -0.9
H -1.9 0.3 -0.1
H -1.6 0.5 -2.6
H 0.0 -2.0 -1.9
H -0.7 -1.5 -3.6
H 1.1 -3.5 1.5
H 0.9 -2.4 2.8
H 2.3 -2.2 1.7

Saddle point (Å), 1.49 eV above the start
C 0.8 1.3 1.3
C -0.4 1.8 0.7
N -0.7 1.6 -0.5
C -1.2 -0.1 -0.7
C -1.1 -0.2 -2.2
C -0.3 -1.1 -2.8
C -0.3 -0.8 0.1
C 0.5 -0.5 1.1
C 1.2 -1.2 2.1
H 1.0 1.5 2.3
H 1.6 1.4 0.7
H -1.3 2.0 1.4
H 0.2 1.5 -1.1
H -2.2 -0.1 -0.4
H -1.8 0.4 -2.8
H 0.3 -1.8 -2.3
H -0.3 -1.2 -3.9
H 1.2 -2.3 2.0
H 0.8 -1.0 3.1
H 2.3 -0.9 2.1

Product (Å), -0.37 eV from the start
C 0.8 1.3 1.2
C -0.2 2.3 0.6
N 0.0 3.1 -0.3
C -1.6 -0.8 -0.6
C -1.4 -1.1 -2.0
C -0.3 -1.4 -2.6
C -0.6 -0.5 0.2
C 0.4 -0.2 1.0
C 1.2 -1.2 1.8
H 0.8 1.5 2.3
H 1.8 1.4 0.8
H -1.2 2.2 1.0
H 1.0 3.1 -0.6
H -2.6 -0.9 -0.2
H -2.3 -1.1 -2.6
H 0.7 -1.4 -2.1
H -0.2 -1.6 -3.7
H 0.9 -2.2 1.5
H 1.1 -1.0 2.8
H 2.2 -1.1 1.5

Bond lengths, start to saddle to product (Å; atoms in order): N3–C4 1.46, 1.72, 4.30; C1–C8 4.56, 1.90, 1.51


C[C@H](F)C[C@H](O)CF → C=CCC(O)CF.F (loss of hydrogen fluoride)

Start (Å)
C 2.5 -0.3 -0.4
C 1.3 0.4 -0.1
F 1.4 1.0 1.2
C 0.0 -0.4 -0.2
C -1.2 0.4 0.2
O -1.3 0.7 1.6
C -2.5 -0.4 -0.2
F -2.4 -1.7 0.3
H 2.6 -1.2 0.3
H 2.5 -0.7 -1.4
H 3.4 0.3 -0.3
H 1.2 1.3 -0.8
H 0.1 -1.2 0.5
H -0.1 -0.8 -1.2
H -1.3 1.3 -0.4
H -0.4 1.0 1.9
H -2.6 -0.4 -1.2
H -3.3 0.1 0.3

Saddle point (Å), 2.41 eV above the start
C 2.5 -0.4 -0.3
C 1.3 0.3 -0.5
F 1.4 0.9 1.5
C -0.0 -0.4 -0.5
C -1.2 0.4 0.2
O -1.1 0.2 1.6
C -2.5 -0.2 -0.3
F -2.5 -1.6 -0.2
H 2.3 0.0 0.9
H 2.5 -1.5 -0.3
H 3.4 0.1 -0.6
H 1.3 1.3 -0.7
H 0.1 -1.4 -0.0
H -0.2 -0.5 -1.5
H -1.1 1.4 -0.1
H -0.2 0.5 1.9
H -2.7 0.1 -1.3
H -3.3 0.2 0.3

Product (Å), 0.52 eV from the start
C 2.4 -0.5 -0.2
C 1.3 0.2 -0.7
F 1.6 1.3 2.1
C -0.0 -0.5 -0.8
C -1.1 0.2 0.1
O -0.9 -0.0 1.4
C -2.5 -0.3 -0.3
F -2.5 -1.7 -0.3
H 1.9 0.8 1.4
H 2.4 -1.5 0.1
H 3.4 0.0 -0.2
H 1.4 1.2 -1.0
H 0.0 -1.5 -0.5
H -0.3 -0.4 -1.8
H -1.1 1.3 -0.1
H -0.2 0.5 1.8
H -2.7 0.0 -1.3
H -3.2 0.1 0.4

Changing bonds at start, saddle and product (Å; atoms numbered as listed): C1–H9 1.09, 1.24, 2.12; C2–F3 1.41, 2.09, 3.02; F3–H9 2.64, 1.42, 0.93